Calculated reactions, lowest barriers found (gas phase, electronic energies; reactants and products apart; closed-shell steps only; machine-learned potential)

# CN1CC(O)=N1.O=C1SC1Br
- CN1CC(O)=N1.O=C=C(S)Br: Ea = 78 ± 3 kJ/mol, ΔE = 46 ± 3 kJ/mol

# CC1=C(N)CSC(=C=N)O1
- C=C(N)C1(C)OC(=S)C1=N: Ea = 156 ± 3 kJ/mol, ΔE = -67 ± 3 kJ/mol  ([3,3] sigmatropic shift)
- C/C([O-])=C(\N)C[S+]=C=C=N: Ea = 159 ± 9 kJ/mol, ΔE = 128 ± 9 kJ/mol  (ring opening)
- CC1=C(N)C[SH+][C-](C#N)O1: Ea = 298 ± 3 kJ/mol, ΔE = 106 ± 3 kJ/mol  ([1,4] hydrogen shift)
- C[C@]12O[C@@]1(C=N)SCC2=N: Ea = 313 ± 3 kJ/mol, ΔE = -68 ± 3 kJ/mol

# CO[C@](C)(N=N)[C@@H](C)O
- C[OH+][C-](C)C(C)O.N#N: Ea = 172 ± 3 kJ/mol, ΔE = 114 ± 3 kJ/mol  (loss of nitrogen)
- CC=O.CO/C(C)=N/N: Ea = 183 ± 3 kJ/mol, ΔE = 11 ± 3 kJ/mol  (loss of acetaldehyde)
- C/C(=N\N)C(C)O.C=O: Ea = 212 ± 3 kJ/mol, ΔE = 18 ± 3 kJ/mol  (loss of formaldehyde)
- C=C(N=N)C(C)O.CO: Ea = 290 ± 3 kJ/mol, ΔE = 92 ± 3 kJ/mol  (loss of methanol)
- C=CC(C)(N=N)OC.O: Ea = 310 ± 3 kJ/mol, ΔE = 78 ± 3 kJ/mol  (loss of water)

# COC1CCB(C=O)C1
- C=CC(CBC=O)OC: Ea = 172 ± 3 kJ/mol, ΔE = 118 ± 3 kJ/mol
- CO.O=CB1C=CCC1: Ea = 206 ± 3 kJ/mol, ΔE = 49 ± 3 kJ/mol  (loss of methanol)
- CO[C@H]1CC[C@H]2OB2C1: Ea = 208 ± 3 kJ/mol, ΔE = -32 ± 3 kJ/mol
- CO[C@H]1CCB2O[C@@H]2C1: Ea = 210 ± 3 kJ/mol, ΔE = -27 ± 3 kJ/mol
- C[OH+][B-]1(C=O)CC=CC1: Ea = 294 ± 3 kJ/mol, ΔE = -33 ± 3 kJ/mol

# CO[C@]1(C)C[C@H]1CN
- CO/C(C)=C/CCN: Ea = 291 ± 9 kJ/mol, ΔE = -45 ± 2 kJ/mol
- CCC(CN)C(C)=O: Ea = 306 ± 9 kJ/mol, ΔE = -140 ± 2 kJ/mol
- COC/C(C)=C/CN: Ea = 311 ± 9 kJ/mol, ΔE = -22 ± 2 kJ/mol
- C=C1CC1CN.CO: Ea = 320 ± 2 kJ/mol, ΔE = 117 ± 2 kJ/mol  (loss of methanol)
- COC(C)(C)/C=C/N: Ea = 323 ± 9 kJ/mol, ΔE = -55 ± 2 kJ/mol
- COC(C)(C)C1CN1: Ea = 351 ± 2 kJ/mol, ΔE = 5 ± 2 kJ/mol

# S=C1CCN=N/C1=N\S
- S=C1CCN=N/C1=[NH+]\[S-]: Ea = 206 ± 3 kJ/mol, ΔE = -8 ± 3 kJ/mol  ([1,2] hydrogen shift)
- S/N=C1\N2N=CCC12S: Ea = 243 ± 3 kJ/mol, ΔE = 81 ± 3 kJ/mol

# CC1=C(CS)CC1C
- C=C(CS)/C(C)=C/C: Ea = 153 ± 2 kJ/mol, ΔE = -21 ± 2 kJ/mol  (ring opening)
- C[C@H]1C[C@]2(CS2)[C@@H]1C: Ea = 227 ± 2 kJ/mol, ΔE = -17 ± 2 kJ/mol
- C=C1CC(C)C1=C.S: Ea = 231 ± 2 kJ/mol, ΔE = 92 ± 2 kJ/mol  (loss of hydrogen sulfide)
- C=C=C(CS)CCC: Ea = 335 ± 9 kJ/mol, ΔE = 41 ± 2 kJ/mol

# O=C1CC(=O)S1
- C=C=O.O=C=S: Ea = 159 ± 2 kJ/mol, ΔE = 33 ± 2 kJ/mol  (retro-[2+2] cycloaddition)
- O=C1C=C(O)S1: Ea = 341 ± 2 kJ/mol, ΔE = 83 ± 2 kJ/mol  ([1,3] hydrogen shift)

# C=CC(C)(C)CON
- CC1NOCC1(C)C: Ea = 227 ± 2 kJ/mol, ΔE = -67 ± 2 kJ/mol
- CC1(C)CCNOC1: Ea = 272 ± 2 kJ/mol, ΔE = -77 ± 2 kJ/mol

# CSN1CC1.O=CC1=CCO1
- CS[N+]1(C/C=C(\[O-])C=O)CC1: Ea = 85 ± 3 kJ/mol, ΔE = -77 ± 3 kJ/mol

# CB1C(=S)C1C.CC1=C(O)C1Br
- CB1C(C)=C1S[C@]1(O)[C@@H](Br)[C@H]1C: Ea = 44 ± 4 kJ/mol, ΔE = -286 ± 4 kJ/mol  (addition)

# COC[Si@H](C)[C@H]1C=CC1
- C=C/C=C\[SiH](C)COC: Ea = 133 ± 3 kJ/mol, ΔE = -49 ± 3 kJ/mol  (ring opening)
- C1=CCC1.C=[SiH]COC: Ea = 247 ± 3 kJ/mol, ΔE = 228 ± 3 kJ/mol
- C1=CC=C1.COC[SiH2]C: Ea = 356 ± 3 kJ/mol, ΔE = 283 ± 3 kJ/mol